Isomers by computed energy, kcal/mol (gas phase, electronic energies; best shapes found; machine-learned potential, ±0.6 kcal/mol)

CNC(=S)/C=C(/C#N)CO  0.0
C/N=C(S)/C=C(\C#N)CO  13.9
CNC(S)=C=C(C#N)CO  35.0

CCC1(C)BONC1  0.0
BONC/C(C)=C\C  30.5
CC12[BH2-][O+](CC1)NC2  39.0
BCC1CCONC1  48.5

N=C1C=CCCCC1  0.0
C[C@@H]1CC[C@@H]1CC#N  3.9
N=C1C[C@H]2CC[C@H]2C1  6.4
NC1=C[C@@H]2CC[C@@H]2C1  6.6
C=C(N)CC1C=CC1  30.0
C[C@@H]1CC[C@@H]1C=C=N  30.9

C/C(=N\F)C(N)=O  0.0
CC1=NOC1(N)F  20.3
CC1=C(N)ON1F  75.6

NC1CCCN1  0.0
CCCNC=N  0.2
CCC/N=C\N  3.2
N=CCCCN  9.2
N/C=C/CCN  9.9
NC1C[CH-]C[NH2+]1  67.6

C[C@@H](O)[Si@@](C)(O)C=O  0.0
CC[Si](O)(C=O)CO  4.8
C[C@@H](O)[Si@H](C=O)CO  50.2
C[C@H]1O[C@@H](O)[Si@@H]1CO  60.8
C[C@@H](O)[Si@H]1CO[C@@H]1O  61.2